Computed reactions and their energies (gas phase, no zero-point energy; reactants and products apart; ±0.8 kcal/mol)

reactant: CC(=O)CNCOC(S)CO
product: CC(=O)CNCO.OCC=S
reaction energy: 14 kcal/mol

reactant: CC(=O)CNCOC(S)CO
product: C=C(C)O.N=COC(S)CO
reaction energy: 14 kcal/mol

reactant: CC(=O)CNCOC(S)CO
product: C=C(O)CNCOC(S)CO
reaction energy: 12 kcal/mol

reactant: CC(=O)CNCOC(S)CO
product: CC(=O)CNCOC=S.CO
reaction energy: 17 kcal/mol

reactant: B1C2=C1OO2.CNN1C=CS1
product: C[NH+]([BH-]1C2=C1OO2)N1C=CS1
reaction energy: -20 kcal/mol